Isomers by computed energy, kcal/mol (gas phase, electronic energies; best shapes found)

C[C@H]1CCSC[C@H](P)[C@@]1(C)O  0.0
C[C@H]1[C@H](CS)[C@@](C)(P)[C@@]1(C)O  13.8 ± 0.8
CC(=P)[C@@](C)(O)[C@@H](C)CCS  14.1 ± 0.8
C=C(P)[C@@](C)(O)[C@@H](C)CCS  16.1 ± 0.8

N[C@@H]1C=CCC[C@@H]1O  0.0
O[C@H]1CCC[C@H]2N[C@@H]12  11.7 ± 0.6
CC/C=C\C(N)C=O  15.7 ± 0.6
C=CCCC(O)C=N  18.1 ± 0.6
NC/C=C\CCC=O  18.3 ± 0.6

C=C1CC(C)(Cl)C(=O)N1  0.0
CC1=CC(C)(Cl)C(=O)N1  0.9 ± 0.6
CC1=NC(=O)C(CCl)C1  3.8 ± 0.6
CC1=NC(=O)C(C)(Cl)C1  4.3 ± 0.6
CC1=NC(=O)[C@@H](C)[C@H]1Cl  5.8 ± 0.6
C=C1CC(C)(Cl)C(O)=N1  12.6 ± 0.6
CC1=CC(C)(Cl)C(O)=N1  13.9 ± 0.6
C/C(Cl)=C\C(C)N=C=O  16.3 ± 0.6

C[Si](C)(C)C1C=CCCC1  0.0
C[C@@H]1C=C[C@H]([Si](C)(C)C)C1  3.1 ± 0.7
C=CCC/C=C/[Si](C)(C)C  20.5 ± 0.7

C1C[C@H]2CC[C@@H]1C2  0.0
CC1CC=CCC1  5.8 ± 0.3
C=C/C=C\C(C)C  24.2 ± 0.3
C=CCC/C=C/C  28.1 ± 0.3
C=CCC/C=C\C  29.5 ± 0.3
C=CCCCC=C  30.4 ± 0.3

N=C=CCl  0.0
ClC1[C]N1  42.2 ± 0.3
ClC1=CN1  48.5 ± 0.3

CC/C(OC)=C(/C)C=N  0.0
C/N=C/C(C)=C(\C)OC  2.3 ± 0.6
C=C(OC)/C(C)=C\NC  3.8 ± 0.6

C[C@@H]1[C@H](F)CO[C@H]1S  0.0
CCC(F)COC=S  5.0 ± 0.6
C/C(=C\S)C(F)CO  8.2 ± 0.6
C[C@@H](C=S)[C@H](F)CO  11.1 ± 0.6

O=[N+]([O-])[C@@H]1C=CCC[C@H]1S  0.0
O=NO[C@@H]1C=CCC[C@H]1S  1.6 ± 0.7
O=NO[C@H]1C=C[C@H](S)CC1  2.1 ± 0.7
[O-]/[N+](O)=C1\C=CCCC1S  6.3 ± 0.7
O=NC1C=CCCC1[SH]=O  18.8 ± 0.7
ON1OS[C@@H]2CCC=C[C@H]21  20.8 ± 0.7

CC(=O)OB(O)[C@H]1CCC=C[C@H]1C  0.0
CC(=O)C[C@H]1[C@@H]2CCC[C@H]1OB2O  1.4 ± 0.9
CC(=O)C[C@@H]1C=CCC[C@@H]1B(O)O  6.7 ± 0.9
C=C/C=C(/CC(C)=O)C(C)B(O)O  19.0 ± 0.9